Isomers, calculated energies in kcal/mol (gas phase, no zero-point energy; best shapes found; machine-learned potential)

C=C(F)C(=O)C#CF  0.0
FC=C=C1OC=C1F  22.2 ± 0.6
FC#CC1=C(F)CO1  30.6 ± 0.6
FC1=C=C=C(F)OC1  38.0 ± 0.6
FC#C[C-]1[O+]=CC1F  74.8 ± 2.1

CC(=O)/C=C/C=C/C=C=O  0.0
C=C(C=C=O)/C=C/C(C)=O  3.4 ± 0.4
C=C(C=C=O)/C=C\C(C)=O  9.2 ± 0.4
C=C(O)/C=C/C(=C)C=C=O  13.0 ± 0.4
CC1(O)C=CC=C=CC1=O  22.1 ± 0.4
CC(=O)[C@@H]1[C@@H]2C[C@]12C=C=O  34.4 ± 0.4
C/C(O)=C/C1=CC/1=C/C=O  35.9 ± 0.4
C/C(O)=C/C1C=C1C=C=O  46.0 ± 0.4